Loss of carbon monoxide, calculated reaction energy (gas phase, electronic energies; products apart; closed-shell steps only; machine-learned potential)

(reaction energy; kcal/mol)
N[SiH]1CCCOC1=O → N[SiH]1CCCO1.[C-]#[O+]: -18.8 ± 0.6
O=CSC=S → S=CS.[C-]#[O+]: +1.5 ± 0.3
CC1=C(CC=O)C(=O)OC1F → C=C1C(=O)O[C@H](F)[C@H]1C.[C-]#[O+]: +4.8 ± 0.8
C=C=C(C)C(S)=C=O → C=C1C(C)=C1S.[C-]#[O+]: +17.7 ± 0.6
CC(C)(OC=O)C1=CC1 → CC(C)(O)C1=CC1.[C-]#[O+]: +10.1 ± 0.4
NCNCC(=O)O → NCNCO.[C-]#[O+]: +22.1 ± 0.5
CN(C)C(=C=O)C=O → CN(C)C=C=O.[C-]#[O+]: +7.9 ± 0.6
CC1(C)C[Si](C)(C)C1=O → C=[Si](C)CC(C)C.[C-]#[O+]: +29.1 ± 0.6
CS[C@H]1C[C@]1(C)C=O → CS[C@H]1C[C@H]1C.[C-]#[O+]: +3.9 ± 0.6
O=Cc1ccnc(O)c1 → OC1=NCC=C=C1.[C-]#[O+]: +90.3 ± 0.6